Calculated reaction path (gas phase, electronic energies; from a machine-learned potential, ±3 kJ/mol)

CC1=NCN[Si]1(F)S → CC1=NC[NH2+][Si]1(F)[S-] ([1,3] hydrogen shift)

Start (Å)
C -1.3 -0.8 -1.7
C -0.4 -0.5 -0.5
N -0.3 -1.3 0.5
C 0.6 -0.9 1.5
N 1.2 0.3 1.2
Si 0.8 1.0 -0.3
F 1.9 1.0 -1.4
S 0.0 2.9 -0.3
H -1.9 -1.7 -1.5
H -0.7 -0.9 -2.6
H -2.0 0.0 -1.8
H 1.4 -1.7 1.6
H 0.1 -0.9 2.5
H 1.8 0.7 1.9
H -0.8 2.7 0.8

Saddle point (Å), 126 kJ/mol above the start
C -1.1 -1.0 -1.8
C -0.4 -0.5 -0.6
N -0.4 -1.2 0.5
C 0.3 -0.6 1.6
N 0.9 0.7 1.3
Si 0.6 1.1 -0.4
F 1.9 1.0 -1.4
S -0.2 2.9 -0.0
H -1.6 -1.9 -1.6
H -0.4 -1.1 -2.7
H -1.8 -0.2 -2.1
H 1.0 -1.3 1.9
H -0.4 -0.5 2.4
H 1.9 0.8 1.7
H 0.3 1.9 1.2

Product (Å), 27 kJ/mol from the start
C -1.2 -0.9 -1.8
C -0.4 -0.4 -0.6
N -0.4 -1.2 0.4
C 0.3 -0.7 1.6
N 0.9 0.7 1.3
Si 0.5 1.2 -0.5
F 2.0 0.9 -1.1
S -0.3 3.0 -0.5
H -1.7 -1.8 -1.7
H -0.5 -1.0 -2.7
H -1.9 -0.1 -2.1
H 1.0 -1.4 1.9
H -0.4 -0.5 2.4
H 1.9 0.6 1.5
H 0.6 1.4 1.9

Changing bonds at start, saddle and product (Å; atoms numbered as listed): S8–H15 1.34, 1.67, 3.07; N5–H15 3.16, 1.38, 1.01


C=C(C)O[C@@]1(C)C=N[C@H]1C → C=C(C)O/C(C)=C/N=C\C (ring opening)

Start (Å)
C 0.3 1.9 -1.8
C 0.5 1.5 -0.6
C 1.7 1.9 0.2
O -0.5 0.8 0.2
C -0.6 -0.6 -0.2
C -1.8 -0.8 -1.1
C 0.7 -1.3 -0.6
N 0.7 -2.1 0.4
C -0.5 -1.5 1.0
C -0.2 -0.9 2.4
H 1.0 2.4 -2.4
H -0.6 1.6 -2.4
H 1.4 2.4 1.1
H 2.2 1.0 0.6
H 2.3 2.5 -0.3
H -2.7 -0.4 -0.6
H -1.6 -0.3 -2.1
H -1.9 -1.9 -1.3
H 1.4 -1.3 -1.4
H -1.3 -2.3 1.1
H 0.6 -0.2 2.3
H -1.1 -0.4 2.7
H 0.0 -1.7 3.1

Saddle point (Å), 148 kJ/mol above the start
C 0.6 2.2 -2.1
C 0.5 1.6 -0.9
C 1.4 1.7 0.3
O -0.7 0.9 -0.7
C -0.7 -0.4 -0.4
C -2.0 -1.0 -0.7
C 0.5 -1.2 -0.6
N 0.5 -2.3 0.2
C -0.4 -1.8 1.2
C 0.1 -0.9 2.3
H 1.5 2.8 -2.3
H -0.1 2.1 -2.9
H 0.9 2.1 1.1
H 1.9 0.8 0.5
H 2.2 2.5 0.0
H -2.8 -0.6 -0.1
H -2.3 -0.7 -1.8
H -2.1 -2.1 -0.7
H 1.3 -1.0 -1.3
H -1.1 -2.6 1.6
H 0.9 -0.2 1.9
H -0.8 -0.3 2.7
H 0.5 -1.5 3.1

Product (Å), -32 kJ/mol from the start
C 1.2 2.0 -2.5
C 0.7 1.7 -1.2
C 1.3 2.1 0.1
O -0.6 1.2 -1.1
C -0.7 -0.1 -0.6
C -2.1 -0.3 -0.1
C 0.3 -1.0 -0.5
N 0.2 -2.3 -0.1
C -0.1 -2.6 1.1
C -0.3 -1.6 2.3
H 2.1 2.5 -2.6
H 0.6 1.7 -3.3
H 0.7 2.8 0.6
H 1.5 1.2 0.7
H 2.3 2.6 -0.1
H -2.3 0.3 0.8
H -2.8 0.0 -0.9
H -2.3 -1.4 0.1
H 1.3 -0.7 -1.0
H -0.1 -3.6 1.4
H 0.0 -0.6 2.0
H -1.4 -1.6 2.5
H 0.2 -2.0 3.2

Changing bonds at start, saddle and product (Å; atoms numbered as listed): C5–C9 1.56, 2.17, 3.06